Computed reactions, easiest found (electronic energies, gas phase; products apart; ±3 kJ/mol)

{
 "reactant": "CCSBC(N)(Cl)C=N",
 "reactions_kj_mol": [
  {
   "product": "CCSBC(=N)C=N.Cl",
   "barrier": 104,
   "reaction_energy": 75,
   "type": "loss of hydrogen chloride"
  },
  {
   "product": "BSCC.N=CC(=N)Cl",
   "barrier": 266,
   "reaction_energy": 109
  },
  {
   "product": "CCSBC(N)=C=N.Cl",
   "barrier": 297,
   "reaction_energy": 93,
   "type": "loss of hydrogen chloride"
  }
 ]
}